Calculated reactions, lowest barriers found (gas phase, no zero-point energy; relative to separate molecules)

# C=C(S)B(C)O.C=C1C=CC1=O
→ CB(O)[C@@]1(S)CC2=C[C@H](C1)C2=O: barrier 22.9 ± 0.8 kcal/mol, energy change 6.6 ± 0.9 kcal/mol
→ C=C1C=CC1(O)CC(=S)B(C)O: barrier 24.2 ± 0.9 kcal/mol, energy change -10.9 ± 0.8 kcal/mol
→ CB(O)C(=[SH+])CCC1=CC=C1[O-]: barrier 27.9 ± 2.2 kcal/mol, energy change 17.8 ± 2.2 kcal/mol
→ C=C1C(=O)CC1CC(=S)B(C)O: barrier 35.4 ± 2.2 kcal/mol, energy change -26.4 ± 0.8 kcal/mol
→ CB(O)C1(S)COC2=CC=C2C1: barrier 53.0 ± 0.9 kcal/mol, energy change 20.5 ± 0.9 kcal/mol
→ C=C(SCC1C=CC1=O)B(C)O: barrier 53.7 ± 2.2 kcal/mol, energy change -20.8 ± 0.8 kcal/mol

---

# C=C(ON)[C@@H]1[C@H]2ON21
→ C=C(/C=N\C=O)ON: barrier 13.6 ± 2.1 kcal/mol, energy change -76.5 ± 0.6 kcal/mol

---

# C[C@@H]1CC[C@@H](O)C1=O
→ C[C@@H]1CC[C@H]2O[C@@]12O: barrier 54.4 ± 0.4 kcal/mol, energy change 18.2 ± 0.3 kcal/mol
→ CC1=C(O)C(O)CC1: barrier 76.9 ± 0.3 kcal/mol, energy change 7.9 ± 0.3 kcal/mol
→ C=CCCC(O)C=O: barrier 78.9 ± 0.4 kcal/mol, energy change 23.5 ± 0.3 kcal/mol
→ CC1CCC(O)=C1O: barrier 83.4 ± 0.3 kcal/mol, energy change 9.7 ± 0.3 kcal/mol
→ CC(C=O)CCC=O: barrier 91.3 ± 0.4 kcal/mol, energy change 13.9 ± 0.3 kcal/mol
→ CCC(C)C(=O)C=O: barrier 92.9 ± 0.3 kcal/mol, energy change 12.4 ± 0.3 kcal/mol

---

# C=CCC1=CNO1.CC(Br)SC=N
→ C[C@@H](Br)S[C@H](N)C/C=C/C1=CNO1: barrier 33.5 ± 0.9 kcal/mol, energy change -22.5 ± 0.9 kcal/mol